Isomers, calculated energies in kcal/mol (electronic energies, gas phase; best shapes found)

| isomer | energy |
|---|---|
| BSCC(C)BOC=C | 0.0 |
| BC[C@@H]1OB[C@@H](C)CS1 | 4.0 ± 0.6 |
| B/C=C/SCC(C)BO | 6.9 ± 0.6 |
| B/C=C/OBC(C)CS | 16.8 ± 0.6 |
| BCC(OB)S/C=C\C | 31.0 ± 0.6 |
| BCC1O[BH-]=C(C)C[SH+]1 | 64.6 ± 0.6 |

| isomer | energy |
|---|---|
| O=CC[O-] | 0.0 |
| [O-]/C=C/O | 1.0 ± 0.2 |
| O/[C-]=C/O | 32.4 ± 0.2 |

| isomer | energy |
|---|---|
| CC(=C=N)N=C=C=NN | 0.0 |
| NN=C=C/N=C1C=C\1N | 7.8 ± 0.7 |
| N=CCC#[N+][C-]=C=NN | 21.3 ± 0.7 |
| NN=C=C=NC1=C(N)C1 | 25.1 ± 0.7 |
| N/N=C1/[C]N=C2CC21N | 39.1 ± 2.1 |

| isomer | energy |
|---|---|
| CO[C@@H]1C[C@@H](N)SC[C@H]1C | 0.0 |
| CO[C@H](C)[C@H](C)CSC=N | 13.6 ± 0.7 |
| CO[C@H](CC=N)[C@H](C)CS | 18.1 ± 0.7 |

| isomer | energy |
|---|---|
| COCNc1cccs1 | 0.0 |
| COC/N=C1\C=CCS1 | 8.5 ± 0.6 |
| C=C/C=C1\SN1COC | 53.3 ± 0.6 |
| COC[N-]C1=CCC=[S+]1 | 58.8 ± 2.1 |

| isomer | energy |
|---|---|
| CC(C)(C)/C=C/[O-] | 0.0 |
| CC(C)(C)/[C-]=C/O | 35.6 ± 0.3 |
| CC(C)(C)/C=[C-]/O | 36.8 ± 0.3 |
| [CH2-]C(C)(C)CC=O | 37.0 ± 0.3 |
| [CH2-]C(C)(C)/C=C/O | 50.3 ± 2.0 |
| [CH-]=COC(C)(C)C | 51.0 ± 0.3 |